Calculated relative energies of isomers, eV (gas phase, no zero-point energy; best shapes found; ±0.03 eV)

| isomer | energy |
|---|---|
| C=N[C@@H](C)[C@](C)(Cl)C=C=S | 0.00 |
| C=N[C@]1(C)[C@@H](C=S)[C@@]1(C)Cl | 0.24 |
| C=N[C@@H](C)[C@](C)(Cl)C#CS | 0.68 |

| isomer | energy |
|---|---|
| CCC(CO)C(C)=N | 0.00 |
| CC[C@@H]1COC[C@H]1N | 0.07 |
| C=C(N)C(CC)CO | 0.12 |